Computed reactions, easiest found (electronic energies, gas phase; products apart; machine-learned potential, ±0.02 eV)

{"reactant": "COCC(C)(O)Cl", "reactions_ev": [{"product": "COCC(C)=O.Cl", "barrier": 1.49, "reaction_energy": 0.48, "type": "loss of hydrogen chloride"}, {"product": "CO/C=C(\\C)O.Cl", "barrier": 1.85, "reaction_energy": 0.97, "type": "loss of hydrogen chloride"}, {"product": "COCC(O)CCl", "barrier": 2.87, "reaction_energy": 0.31}, {"product": "CC1(Cl)CO1.CO", "barrier": 3.21, "reaction_energy": 1.42, "type": "loss of methanol"}, {"product": "C=C(Cl)COC.O", "barrier": 3.44, "reaction_energy": 0.97, "type": "loss of water"}, {"product": "CO/C=C(\\C)Cl.O", "barrier": 3.57, "reaction_energy": 0.78, "type": "loss of water"}, {"product": "C.COCC(=O)Cl", "barrier": 3.93, "reaction_energy": 0.4, "type": "loss of methane"}]}